Computed barriers and reaction energies (gas phase, no zero-point energy; products apart, ions in contact; ±0.6 kcal/mol)

N#C[CH-][CH:1](CC#N)[C:2]#N → N#C/C=[CH:1]/CC#N.N#[C-:2] (dissociation): broken C1–C2; activation energy 17 kcal/mol, reaction energy +6 kcal/mol

N#CC(C[C:2]#[N:3])[CH-:1]C#N → N#CC1C[C:2](=[NH:3])[C-:1]1C#N (rearrangement): broken C1–H4; formed C1–C2, H4–N3; activation energy 79 kcal/mol, reaction energy +2 kcal/mol

N#CC[CH:1](C#[N:4])[CH-][C:2]#[N:3] → N#CC[C:1]1=C=[N:4][N-:3][CH:2]=C1 (rearrangement): broken C1–H5; formed C2–H5, N3–N4; activation energy 148 kcal/mol, reaction energy +43 kcal/mol

---

C[CH2:1]/N=N\c1c(O)c[nH][c:2]1F → C/[CH:1]=N\N=C1\C(O)=CN[CH:2]1F ([1,5] hydrogen shift): broken C1–H3; formed C2–H3; activation energy 40 kcal/mol, reaction energy -10 kcal/mol

Oc1c[nH][c:3](F)c1/N=N\[CH2:2][CH3:1] → OC1=CN[C:3](F)([CH3:1])/C1=N\N=[CH2:2] ([1,5] shift of a group): broken C1–C2; formed C1–C3; activation energy 64 kcal/mol, reaction energy -10 kcal/mol

---

C[C:1]#C[N:2](C)[CH:3](C)[OH:4] → C[CH:1]=C=[N:2]C.C[CH:3]=[O:4] (loss of acetaldehyde): broken N2–C3, O4–H5; formed C1–H5; activation energy 37 kcal/mol, reaction energy +3 kcal/mol

CC#C[N:1](C)[CH:2](C)[OH:3] → CC#C[NH:1]C.C[CH:2]=[O:3] (loss of acetaldehyde): broken N1–C2, O3–H4; formed N1–H4; activation energy 45 kcal/mol, reaction energy +16 kcal/mol

C[C:1]#C[N:2](C)[CH:3](O)[CH3:4] → C[CH:1]=C=[N:2]C.O[CH:3]=[CH2:4] (fragmentation): broken N2–C3, C4–H5; formed C1–H5; activation energy 54 kcal/mol, reaction energy +12 kcal/mol

CN(C#[C:1]C)C(O)[CH3:2] → CN1[C][C@@H:1](C)[CH2:2][C@@H]1O (rearrangement): broken C2–H3; formed C1–C2, C1–H3; activation energy 63 kcal/mol, reaction energy -3 kcal/mol